Loss of carbon dioxide, calculated (gas phase, no zero-point energy; products apart; closed-shell steps only; ±3 kJ/mol)

reaction energy, barrier in kJ/mol
- NC(O)(C=O)C(=O)O → N/C(O)=C/O.O=C=O: +1, 136
- CC(Cl)(C#CS)OC=O → CC(Cl)=C=CS.O=C=O: -102, 203
- C=N/C(C(=O)O)=C(/C)N → C=N/C=C(/C)N.O=C=O: -15, 212
- C[C@H]1C=NC[C@@H]1C(=O)O → CC1C=NCC1.O=C=O: -16, 323
- COOC(=O)CCC(=O)O → CCC(=O)OOC.O=C=O: -20, 338